Computed barriers for different R in [R]CC(C)=O (loss of methane) (gas phase, no zero-point energy; products apart; closed-shell steps only; lowest routes found; from a machine-learned potential, ±1.4 kJ/mol)

R = bromo: CC(=O)CBr → C.O=C=CBr

| R | barrier relative to R = H (kJ/mol) | reaction energy (kJ/mol) |
|---|---|---|
| H | 0 | +107 |
| methoxy | -18 | +152 |
| trimethylsilyl | -9 | +79 |
| tert-butyl | -17 | +105 |
| dimethylamino | -5 | +131 |
| chloromethyl | -8 | +115 |
| trifluoromethoxy | -2 | +166 |
| cyclobutyl | -14 | +108 |
| methoxymethyl | -4 | +110 |
| methyl | -12 | +114 |
| bromo | -8 | +132 |
| isopropyl | -11 | +111 |
| fluoro | -1 | +169 |
| difluoromethyl | -2 | +114 |
| ethyl | -12 | +112 |
| cyclopropyl | -13 | +108 |
| 4-methylphenyl | -35 | +99 |
| chloro | -10 | +137 |
| methoxycarbonyl | -12 | +85 |
| trifluoromethyl | +3 | +113 |
(R = H: 384 kJ/mol)